Computed reactions, easiest found (electronic energies, gas phase; reactants and products apart; from a machine-learned potential)

**O=C1N=C2CCP1CO2**

| product | barrier (kcal/mol) | reaction energy (kcal/mol) |
|---|---|---|
| C=PCCC(=O)N=C=O | 12 ± 1 | -29 ± 1 |
| C=PCOC(=C)N=C=O | 26 ± 1 | -1 ± 1 |
| [O-]C1=P2=COC(=[NH+]1)CC2 | 57 ± 1 | +23 ± 2 |
| O=C1NC2=CCP1CO2 | 67 ± 1 | +19 ± 1 |


**C[C@@]12C(=O)[C@@H]1CCC2=C=S**

| product | barrier (kcal/mol) | reaction energy (kcal/mol) |
|---|---|---|
| CC1=CCCC1=C=S.[C-]#[O+] | 30 ± 2 | -22 ± 1 |
| O=C1CC2=C(C=S)CCC12 | 57 ± 2 | -12 ± 1 |


**C=C(SC(C)NC)C(F)=C=O**

| product | barrier (kcal/mol) | reaction energy (kcal/mol) |
|---|---|---|
| CNC(C)SC1=C(F)C(=O)C1 | 20 ± 1 | -12 ± 1 |
| C=C(S/C(C)=[NH+]/C)/C(F)=C/[O-] | 27 ± 1 | +12 ± 1 |
| C=CNC.CC(=S)C(F)=C=O | 35 ± 1 | +15 ± 1 |


**CO[C@@]1([C@H](O)Cl)CCO1**

| product | barrier (kcal/mol) | reaction energy (kcal/mol) |
|---|---|---|
| COC1(C=O)CCO1.Cl | 48 ± 1 | +13 ± 1 |
| COC1CCO1.O=CCl | 96 ± 1 | +15 ± 1 |


**CC[C@@](C)(F)S[C@@H]1CO1**

| product | barrier (kcal/mol) | reaction energy (kcal/mol) |
|---|---|---|
| CCC(C)(F)SCC=O | 52 ± 2 | -22 ± 1 |
| C=C=O.CCC(C)(F)S | 62 ± 2 | -2 ± 1 |
| C/C=C(/C)SC1CO1.F | 63 ± 1 | +14 ± 1 |
| C=C(CC)SC1CO1.F | 63 ± 1 | +16 ± 1 |
| C/C=C(\C)F.SC1CO1 | 66 ± 1 | +25 ± 1 |
| C/C=C(/C)F.SC1CO1 | 67 ± 1 | +24 ± 1 |
| C=C(F)CC.SC1CO1 | 71 ± 1 | +26 ± 1 |
| CCC(C)(F)OCC=S | 73 ± 1 | -12 ± 1 |


**C=C1CN=C1C.SCC1CS1**

| product | barrier (kcal/mol) | reaction energy (kcal/mol) |
|---|---|---|
| CC1=NC[C@@H]1CSC[C@@H]1CS1 | 47 ± 1 | -23 ± 1 |